Calculated reactions (gas phase, no zero-point energy; closed-shell steps only; from a machine-learned potential, ±2 kJ/mol)

Reactant: O/C=C\C[SiH3]
Product: C1=CO[SiH2]C1.[H][H]
Barrier: 180 kJ/mol

Reactant: O/C=C\C[SiH3]
Product: C=CC(O)[SiH3]
Barrier: 224 kJ/mol

Reactant: O/C=C\C[SiH3]
Product: C=CC=O.[SiH4]
Barrier: 250 kJ/mol

Reactant: O/C=C\C[SiH3]
Product: OCC1C[SiH2]1
Barrier: 253 kJ/mol

Reactant: O/C=C\C[SiH3]
Product: C/C=C\O[SiH3]
Barrier: 264 kJ/mol

Reactant: O/C=C\C[SiH3]
Product: O=C/C=C\[SiH3].[H][H]
Barrier: 271 kJ/mol

Reactant: O/C=C\C[SiH3]
Product: O=CCC[SiH3]
Barrier: 281 kJ/mol

* * *

Reactant: CS(=O)(=O)/C=C/C[SiH3]
Product: C=CC=S(C)(=O)O[SiH3]
Barrier: 239 kJ/mol

Reactant: CS(=O)(=O)/C=C/C[SiH3]
Product: C=S(=O)(O)/C=C/C[SiH3]
Barrier: 261 kJ/mol

Reactant: CS(=O)(=O)/C=C/C[SiH3]
Product: CS(=O)(O)=C=CC[SiH3]
Barrier: 276 kJ/mol

Reactant: CS(=O)(=O)/C=C/C[SiH3]
Product: CS(=O)(O)=CC1C[SiH2]1
Barrier: 284 kJ/mol

Reactant: CS(=O)(=O)/C=C/C[SiH3]
Product: CS(=O)(O)=C/C=C\[SiH3]
Barrier: 288 kJ/mol

Reactant: CS(=O)(=O)/C=C/C[SiH3]
Product: CS(=O)(=O)C1CC[SiH2]1
Barrier: 292 kJ/mol

Reactant: CS(=O)(=O)/C=C/C[SiH3]
Product: CS1(=O)=CCC[SiH2]O1
Barrier: 311 kJ/mol